Isomers, calculated energies in kJ/mol (electronic energies, gas phase; best shapes found; machine-learned potential, ±3 kJ/mol)

C[C@@](F)(CO)[C@@H](S)C=O  0
C[C@@](F)(CO)[C@H](S)C=O  11
C[C@@](F)(CO)[C@H](O)C=S  27
C[C@@](F)(CO)[C@@H]1O[C@H]1S  89